Calculated relative energies of isomers, kJ/mol (electronic energies, gas phase; best shapes found)

| isomer | energy |
|---|---|
| C=NC(C)C(=O)C(=O)C(=O)S | 0 |
| CC1NCOC(=S)C(=O)C1=O | 8 ± 3 |
| C=CNCOC(=S)C(O)=C=O | 66 ± 3 |

| isomer | energy |
|---|---|
| O=C=NC/C=C/c1ccccc1 | 0 |
| O=C=NC/C=C\c1ccccc1 | 7 ± 4 |
| C=CC(OC#N)c1ccccc1 | 116 ± 4 |
| C=C/C(OC#N)=C1/C=CC=CC1 | 228 ± 4 |

| isomer | energy |
|---|---|
| NC(=O)[SiH2]CC=C=S | 0 |
| NC(=O)[SiH2]C1CC1=S | 49 ± 2 |
| NC(=O)/[SiH]=C\CC=S | 74 ± 2 |
| N=C(O)[SiH2]C1CC1=S | 90 ± 2 |
| NC1=[SiH][C@H]2C[C@@]2(S)O1 | 141 ± 2 |
| N/C(O)=[SiH]\C1CC1=S | 175 ± 2 |

| isomer | energy |
|---|---|
| O=C1SCC1C(=S)CS | 0 |
| C=CC(=S)OC(=S)CS | 85 ± 3 |
| S=C(CS)OC1=CCS1 | 119 ± 3 |

| isomer | energy |
|---|---|
| CCC1=CCC(F)C1 | 0 |
| C=C(/C=C/CF)CC | 78 ± 2 |
| C=C(/C=C\CF)CC | 92 ± 2 |
| CCC1=CC(CF)C1 | 112 ± 2 |
| CC[C@H]1C[C@@H]2[C@@H](F)[C@H]12 | 153 ± 2 |
| CC[C@@H]1[C@H]2[C@@H](CF)[C@@H]12 | 197 ± 2 |

| isomer | energy |
|---|---|
| C=C(C)/C=C/CN=C=O | 0 |
| C=C/C=C(/C)CN=C=O | 5 ± 3 |
| C=CC1OC(=N)C=C1C | 7 ± 3 |
| CC1=CCCC1OC#N | 30 ± 3 |
| C=CC1OC(=N)CC1=C | 41 ± 3 |
| C=C1CCCC1OC#N | 51 ± 3 |
| C=CC(OC#N)C(=C)C | 121 ± 3 |

| isomer | energy |
|---|---|
| CC(C)(C=S)CO | 0 |
| CC1(C)COC1S | 39 ± 2 |
| CC1(C)[C@H](O)[C@H]1S | 40 ± 2 |

| isomer | energy |
|---|---|
| N=C1C=CC(CF)O1 | 0 |
| O=C=NC/C=C/CF | 4 ± 2 |
| O=C=NC/C=C\CF | 13 ± 2 |
| C=CC(CF)OC#N | 112 ± 2 |

| isomer | energy |
|---|---|
| CC/C(Cl)=C/F | 0 |
| CC/C=C(/F)Cl | 1 ± 2 |
| FCC1(Cl)CC1 | 28 ± 2 |
| C[C@H]1[C@H](F)[C@H]1Cl | 40 ± 2 |

| isomer | energy |
|---|---|
| C=CN(C#N)C/C=C/C | 0 |
| C=C[C@H]1CN(C#N)[C@@H]1C | 6 ± 3 |
| C=CC(C=C)CN=C=N | 17 ± 3 |